Calculated reactions, lowest barriers found (gas phase, no zero-point energy; reactants and products apart; closed-shell steps only; from a machine-learned potential)

**CO/C(C)=N\N**
1. C[NH2+]/N=C(/C)[O-]; barrier 52 ± 2 kcal/mol, ΔE -6 ± 1 kcal/mol


**O=N[C@@H]1[C@@H]2O[C@H]12**
1. O=C/C=C/N=O; barrier 20 ± 1 kcal/mol, ΔE -60 ± 1 kcal/mol


**F/C(=N/S)C(S)Br**
1. Br.F/C(C=S)=N/S; barrier 40 ± 1 kcal/mol, ΔE 17 ± 1 kcal/mol


**C=C(C#CN=O)SC**
1. C=O.CSC#CC#N; barrier 39 ± 1 kcal/mol, ΔE -46 ± 1 kcal/mol
2. CSC1=CC1=C=NO; barrier 67 ± 1 kcal/mol, ΔE 13 ± 1 kcal/mol
3. C=C(SC)C(=O)C#N; barrier 68 ± 1 kcal/mol, ΔE -86 ± 1 kcal/mol


**CC(F)(OC=S)C(O)=S**
1. CC(F)(OC=S)C(=O)S; barrier 29 ± 1 kcal/mol, ΔE -4 ± 1 kcal/mol
2. C/C(F)=C(\O)SSC=O; barrier 33 ± 1 kcal/mol, ΔE 1 ± 1 kcal/mol
3. C[C@]1(F)O[C@@H](S)SC1=O; barrier 34 ± 1 kcal/mol, ΔE -15 ± 1 kcal/mol
4. C[C@]1(F)O[C@H](S)SC1=O; barrier 37 ± 1 kcal/mol, ΔE -16 ± 1 kcal/mol
5. C/C(F)=C(\O)S.O=C=S; barrier 46 ± 1 kcal/mol, ΔE -7 ± 1 kcal/mol
6. C[C@]1(F)O[C@H](O)SC1=S; barrier 50 ± 1 kcal/mol, ΔE -11 ± 1 kcal/mol


**CC(C)[C@](C)(O)[C@](C)(Cl)C[SiH3]**
1. C=C(C[SiH3])C(C)(O)C(C)C.Cl; barrier 35 ± 1 kcal/mol, ΔE 15 ± 1 kcal/mol
2. C/C(=C\[SiH3])C(C)(O)C(C)C.Cl; barrier 37 ± 1 kcal/mol, ΔE 15 ± 1 kcal/mol
3. C=C(C(C)C)C(C)(Cl)C[SiH3].O; barrier 68 ± 1 kcal/mol, ΔE 12 ± 1 kcal/mol
4. CC(=O)C(C)C.CC(Cl)C[SiH3]; barrier 84 ± 1 kcal/mol, ΔE 5 ± 1 kcal/mol
5. CC(=O)C(C)(Cl)C[SiH3].CCC; barrier 84 ± 1 kcal/mol, ΔE 6 ± 1 kcal/mol
6. C.CC(C)C(=O)C(C)(Cl)C[SiH3]; barrier 89 ± 1 kcal/mol, ΔE 5 ± 1 kcal/mol
7. C=C(O)C(C)(Cl)C[SiH3].CCC; barrier 111 ± 1 kcal/mol, ΔE 18 ± 1 kcal/mol


**CO[C@]1(C)C[C@H](N)N=N1**
1. CO[C@]1(C)C[C@@H]1N.N#N; barrier 36 ± 2 kcal/mol, ΔE -19 ± 1 kcal/mol
2. C=O.CC1=NNC(N)C1; barrier 51 ± 1 kcal/mol, ΔE 10 ± 1 kcal/mol
3. COC1(C)CC(N)=[NH+][N-]1; barrier 70 ± 1 kcal/mol, ΔE 22 ± 1 kcal/mol
4. COC1(C)C=CN=N1.N; barrier 72 ± 1 kcal/mol, ΔE 20 ± 1 kcal/mol
5. C=C1CC(N)N=N1.CO; barrier 76 ± 1 kcal/mol, ΔE 20 ± 1 kcal/mol
6. COC(C)(C)/N=N\C=N; barrier 106 ± 1 kcal/mol, ΔE 26 ± 1 kcal/mol


**C#CC1(C)CC1.N#CN(Br)CF**
1. CC1(/C(=C/CF)N=C=NBr)CC1; barrier 82 ± 1 kcal/mol, ΔE -38 ± 1 kcal/mol


**C=C1SC(C)(C)C1Br**
1. C=C(C)C(Br)C(=C)S; barrier 52 ± 2 kcal/mol, ΔE 8 ± 1 kcal/mol
2. C=C(C)C(Br)C(C)=S; barrier 61 ± 1 kcal/mol, ΔE 4 ± 1 kcal/mol
3. CC1(C)S[C@H]2C[C@]21Br; barrier 79 ± 1 kcal/mol, ΔE 13 ± 1 kcal/mol


**BCC(S)(Br)C(=O)C(=O)Cl**
1. BCC1(Br)SC(=O)C1=O.Cl; barrier 30 ± 1 kcal/mol, ΔE 3 ± 1 kcal/mol
2. BC[C@]1(Br)S[C@@](O)(Cl)C1=O; barrier 39 ± 1 kcal/mol, ΔE 4 ± 1 kcal/mol


**CCC/C(=C/N)CO**
1. C=C(C=N)CCC.O; barrier 39 ± 1 kcal/mol, ΔE 7 ± 1 kcal/mol


**C=C(S)CCS.CCc1ncnn1OC**
1. CCC1=NC(CC(=S)CCS)NN1OC; barrier 34 ± 1 kcal/mol, ΔE 5 ± 1 kcal/mol